Calculated reactions, lowest barriers found (gas phase, electronic energies; products apart; closed-shell steps only; machine-learned potential)

CO[C@]1(C)CCO[C@H](C)[C@H]1F

| product | barrier (kcal/mol) | reaction energy (kcal/mol) |
|---|---|---|
| C=C1CCO[C@H](C)[C@H]1F.CO | 73.1 ± 0.8 | 17.5 ± 0.8 |
| C=C[C@@H](F)[C@@](C)(CCO)OC | 75.9 ± 0.8 | 19.3 ± 0.8 |
| C=C[C@@](C)(OC)[C@H](F)[C@@H](C)O | 82.3 ± 0.8 | 17.1 ± 0.8 |
| CC[C@@](C)(OC)[C@H](F)C(C)=O | 92.5 ± 2.1 | -0.6 ± 0.8 |

CC1(C)N[C@](C)(F)[C@@H](O)O1

| product | barrier (kcal/mol) | reaction energy (kcal/mol) |
|---|---|---|
| CC1=NC(C)(C)OC1O.F | 41.1 ± 0.7 | 9.1 ± 0.7 |
| CC(C)(O)NC(C)(F)C=O | 44.5 ± 0.7 | 11.1 ± 0.7 |

C[C@]12C[C@H](OC1=C=S)O2

| product | barrier (kcal/mol) | reaction energy (kcal/mol) |
|---|---|---|
| C/C(CC=O)=C(/[O-])C#[S+] | 24.2 ± 0.7 | 0.0 ± 2.1 |
| C=COC(=C=S)C(C)=O | 38.4 ± 0.7 | -13.9 ± 0.6 |

CC(CC=O)OPS

| product | barrier (kcal/mol) | reaction energy (kcal/mol) |
|---|---|---|
| CC(O)CC=O.P=S | 37.1 ± 0.6 | 29.5 ± 0.6 |
| CC1CCOP(S)O1 | 47.7 ± 0.6 | -29.8 ± 0.6 |
| C/C=C/C=O.OPS | 60.1 ± 0.6 | 12.7 ± 0.6 |
| C=CO.C=COPS | 61.7 ± 0.6 | 34.4 ± 0.6 |
| C[C@H]1C[C@@H](O)P(S)O1 | 65.7 ± 0.6 | -13.9 ± 0.6 |
| C[C@H]1C[C@H](O)P(S)O1 | 68.3 ± 0.6 | -14.0 ± 0.6 |
| CC(C)OP(S)C=O | 82.3 ± 0.6 | -2.1 ± 0.6 |
| CCC(C=O)OPS | 82.4 ± 0.6 | 1.7 ± 0.6 |